[1,4] hydrogen shift: 10 computed examples (gas phase, no zero-point energy; closed-shell steps only)

(barrier, reaction energy; kcal/mol)
- C=C(C(=O)C(C)=S)[SiH](C)F → C=C(C(=[OH+])C(C)=S)[Si-](C)F: 56.3 ± 2.1, +39.1 ± 2.1
- C=C1C(=O)N[C@@H](C)[C@H]1C=O → CC1=[NH+]C([O-])=C(C)C1C=O: 78.8 ± 0.7, +26.5 ± 0.7
- O=C=C(C[SiH3])OS → O=C/C(C[SiH3])=[O+]\[S-]: 24.4 ± 0.6, +6.7 ± 0.5
- C=C1NCC(F)(F)N1C → [CH2-][N+]1=C(C)NCC1(F)F: 57.0 ± 0.6, +41.0 ± 0.6
- O=c1cc(B(O)O)[nH]c(=O)[nH]1 → O=C1CC(B([O-])O)=[NH+]C(=O)N1: 56.7 ± 0.8, +40.7 ± 0.8
- C=C(C(C)N)N(C)CO → C[C-](C(C)N)/[N+](C)=C\O: 58.4 ± 0.6, +33.6 ± 0.6
- CNC(=O)CN=[N+]=[N-] → CNC(=O)/C=N/N=N: 60.5 ± 0.6, +11.6 ± 0.6
- O=c1cc([N+](=O)[O-])[nH]c(=O)[nH]1 → O=c1cc([N+](=O)O)nc([O-])[nH]1: 59.6 ± 2.2, +52.9 ± 2.1
- [N-]=[N+]=NCC(=O)NCC=O → N=N/N=C/C(=O)NCC=O: 61.7 ± 0.7, +12.2 ± 0.7
- CC(=O)OCNC(=O)CN=[N+]=[N-] → CC(=O)OCNC(=O)/C=N/N=N: 63.2 ± 0.9, +12.2 ± 0.8